Isomers, calculated energies in eV (electronic energies, gas phase; best shapes found)

O=NC(=O)OC(=O)C1CS1  0.00
C=C(S)C(=O)OC(=O)N=O  0.08 ± 0.09
O=NC(=O)O/C(O)=C1\CS1  1.23 ± 0.03